Calculated reaction energies (gas phase, no zero-point energy; reactants and products apart)

Reactions of Cl.FC(F)(F)c1ccc(C2CS2)cc1
* FC(F)(F)[C@H]1C=C[C@@](Cl)([C@@H]2CS2)C=C1, ΔE 69 ± 4 kJ/mol  (addition)
* FC(F)(F)C1=CC[C@@](Cl)([C@@H]2CS2)C=C1, ΔE 64 ± 4 kJ/mol  (addition)
* FC(F)(F)c1ccc(C(S)CCl)cc1, ΔE -55 ± 4 kJ/mol
* FC(F)(F)C1=CC=C([C@@H]2CS2)[C@H](Cl)C1, ΔE 57 ± 4 kJ/mol  (addition)
* FC(F)(F)C1=CC=C([C@@H]2CS2)C[C@@H]1Cl, ΔE 52 ± 4 kJ/mol  (addition)
* FC(F)(F)C1=C[C@@H](Cl)[C@H]([C@H]2CS2)C=C1, ΔE 74 ± 4 kJ/mol  (addition)
* FC(F)(F)[C@@]1(Cl)C=CC([C@H]2CS2)=CC1, ΔE 73 ± 4 kJ/mol  (addition)

* * *

Reactions of CC(=O)C1CS1.Cl
* C[C@@](O)(Cl)[C@@H]1CS1, ΔE -31 ± 2 kJ/mol  (addition)
* C[C@@](O)(Cl)[C@H]1CS1, ΔE -45 ± 2 kJ/mol  (addition)
* C1CS1.CC(=O)Cl, ΔE 6 ± 2 kJ/mol

* * *

Reactions of Cl.N#CCC1CS1
* N=C(Cl)CC1CS1, ΔE -18 ± 2 kJ/mol  (addition)
* N#CCC(S)CCl, ΔE -65 ± 2 kJ/mol

* * *

Reactions of CC(=O)CC1CS1.Cl
* C[C@@](O)(Cl)C[C@@H]1CS1, ΔE -37 ± 2 kJ/mol  (addition)
* CSC(Cl)CC(C)=O, ΔE -57 ± 2 kJ/mol